Calculated reaction energies (gas phase, electronic energies; products apart; closed-shell steps only; from a machine-learned potential, ±0.4 kcal/mol)

Reactions of C=C[C@@H](C)C[C@H](C)CC
  C/C=C/C.C=C(C)CC   ΔE +19.2 kcal/mol
  C[C@@H]1CCCC[C@@H](C)C1   ΔE -15.6 kcal/mol